OCCc1ccc[nH]1 with 9 partners: lowest calculated barriers found (gas phase, no zero-point energy; reactants and products apart; machine-learned potential, ±3 kJ/mol)

| partner | products | barrier (kJ/mol) | reaction energy (kJ/mol) |
|---|---|---|---|
| hydrogen chloride | OCCC1=CCC(Cl)N1 | 74 | 4 |
| hydroxyborane | OBC1CC=C(CCO)N1 | 94 | -42 |
| hydrogen fluoride | OCCC1(F)CC=CN1 | 114 | 21 |
| formic acid | O=COC1(CCO)CC=CN1 | 126 | 34 |
| hydrogen cyanide | OCC[C@@]12C=C[C@@H](C=N1)N2 | 132 | 80 |
| phosphaethene | CPC1C=CN=C1CCO | 134 | -81 |
| silane | OCC[C@@H]1C=C[C@@H]([SiH3])N1 | 165 | 17 |
| methanethiol | CS[C@@H]1C=C[C@@H](CCO)N1 | 174 | 27 |
| water | O.OCCC1=NC=CC1 | 184 | 52 |